Lowest calculated barriers found (gas phase, no zero-point energy; reactants and products apart; closed-shell steps only; machine-learned potential)

Reactions of CN1CC(F)=C=N1

| product | barrier (kcal/mol) | reaction energy (kcal/mol) |
|---|---|---|
| C/N=C/C(F)C#N | 21.6 ± 0.5 | -73.0 ± 0.5 |
| CN1CC1(F)C#N | 23.6 ± 2.1 | -60.1 ± 0.5 |

Reactions of COPCS.NN1C=CCC1

| product | barrier (kcal/mol) | reaction energy (kcal/mol) |
|---|---|---|
| COPCSC1CCN(N)C1 | 51.8 ± 0.8 | -19.5 ± 0.8 |

Reactions of C=C(C)CC(=C=C=O)SCC

| product | barrier (kcal/mol) | reaction energy (kcal/mol) |
|---|---|---|
| C=C(C)CC(=O)C#CSCC | 34.0 ± 0.8 | 4.6 ± 0.8 |
| C=C.C=C(C)CC(=S)C=C=O | 45.2 ± 0.8 | 11.5 ± 0.8 |
| CCSC1C=C(C)CC1=C=O | 63.3 ± 0.8 | -20.8 ± 0.8 |